Calculated reactions, lowest barriers found (gas phase, electronic energies; products apart; closed-shell steps only; from a machine-learned potential)

CC(N)(F)N1CCC1=O
→ CC(=N)N1CCC1=O.F: barrier 141 ± 3 kJ/mol, reaction energy +33 ± 3 kJ/mol  (loss of hydrogen fluoride)
→ C=C(N)N1CCC1=O.F: barrier 145 ± 3 kJ/mol, reaction energy +66 ± 3 kJ/mol  (loss of hydrogen fluoride)
→ CC(=N)F.OC1=NCC1: barrier 183 ± 3 kJ/mol, reaction energy +140 ± 3 kJ/mol
→ C/C(F)=N/CCC(N)=O: barrier 211 ± 3 kJ/mol, reaction energy -34 ± 3 kJ/mol
→ C=C.CC(N)(F)N=C=O: barrier 249 ± 3 kJ/mol, reaction energy +66 ± 3 kJ/mol  (retro-[2+2] cycloaddition)
→ C=C(N)F.OC1=NCC1: barrier 257 ± 3 kJ/mol, reaction energy +189 ± 3 kJ/mol
→ C=C=O.C=NC(C)(N)F: barrier 308 ± 3 kJ/mol, reaction energy +154 ± 3 kJ/mol  (retro-[2+2] cycloaddition)
→ CC(N)(F)N1CC=C1O: barrier 369 ± 3 kJ/mol, reaction energy +119 ± 3 kJ/mol  ([1,3] hydrogen shift)
→ C.N=C(F)N1CCC1=O: barrier 434 ± 3 kJ/mol, reaction energy +66 ± 3 kJ/mol  (loss of methane)

CC1=CC(=O)C(=S)S1
→ CC(=S)/C=C1/OC1=S: barrier 254 ± 2 kJ/mol, reaction energy +219 ± 2 kJ/mol  ([1,5] shift of a group)
→ CC1=C=C(O)C(=S)S1: barrier 328 ± 2 kJ/mol, reaction energy +218 ± 9 kJ/mol  ([1,3] hydrogen shift)
→ C=C1C=C([O-])C(=[SH+])S1: barrier 339 ± 2 kJ/mol, reaction energy +113 ± 9 kJ/mol  ([1,5] hydrogen shift)
→ C=C1C=C(O)C(=S)S1: barrier 410 ± 2 kJ/mol, reaction energy -14 ± 2 kJ/mol  ([1,5] hydrogen shift)

CC(C=O)CBr
→ Br.C=C(C)C=O: barrier 235 ± 2 kJ/mol, reaction energy +64 ± 2 kJ/mol  (loss of hydrogen bromide)
→ CC(C)(Br)C=O: barrier 283 ± 2 kJ/mol, reaction energy -13 ± 2 kJ/mol
→ C/C(=C/O)CBr: barrier 291 ± 2 kJ/mol, reaction energy +25 ± 2 kJ/mol  ([1,3] hydrogen shift)
→ CC(Br)CC=O: barrier 301 ± 2 kJ/mol, reaction energy -6 ± 2 kJ/mol
→ CCC(=O)CBr: barrier 326 ± 2 kJ/mol, reaction energy -15 ± 2 kJ/mol
→ C[C@H]1CO[C@H]1Br: barrier 338 ± 2 kJ/mol, reaction energy +75 ± 2 kJ/mol

CC1(Cl)C[SiH2]C1
→ C=C(C)C[SiH2]Cl: barrier 172 ± 2 kJ/mol, reaction energy -125 ± 2 kJ/mol
→ CC1(CCl)C[SiH2]1: barrier 220 ± 2 kJ/mol, reaction energy +74 ± 2 kJ/mol

N=C1CCCOC1(F)SC=O
→ NC1=C(F)OCCC1.O=C=S: barrier 172 ± 3 kJ/mol, reaction energy -42 ± 3 kJ/mol
→ O[C@H]1N=C2CCCO[C@]2(F)S1: barrier 186 ± 3 kJ/mol, reaction energy -29 ± 3 kJ/mol
→ O[C@H]1NC2=CCCO[C@@]2(F)S1: barrier 203 ± 3 kJ/mol, reaction energy -11 ± 3 kJ/mol
→ N=C1CCCOC1(F)S.[C-]#[O+]: barrier 220 ± 3 kJ/mol, reaction energy +11 ± 3 kJ/mol  (loss of carbon monoxide)
→ FC12OCCC=C1NOCS2: barrier 300 ± 3 kJ/mol, reaction energy +186 ± 3 kJ/mol
→ N=C(C=O)CCCOC(F)=S: barrier 316 ± 3 kJ/mol, reaction energy +29 ± 3 kJ/mol
→ C=CCC(=N)C(O)(F)SC=O: barrier 324 ± 3 kJ/mol, reaction energy +32 ± 3 kJ/mol
→ N#CCCCOC(F)SC=O: barrier 405 ± 3 kJ/mol, reaction energy +3 ± 3 kJ/mol
→ CCCOC(F)(C#N)SC=O: barrier 448 ± 3 kJ/mol, reaction energy +50 ± 3 kJ/mol

C=C(C=O)C(=C)CO
→ C=C1COC(O)C1=C: barrier 176 ± 2 kJ/mol, reaction energy -13 ± 1 kJ/mol
→ O=CC1=C(CO)CC1: barrier 180 ± 1 kJ/mol, reaction energy +24 ± 1 kJ/mol  (ring closure (ring of 4))
→ C=C=C(C)C=O.C=O: barrier 245 ± 2 kJ/mol, reaction energy +121 ± 1 kJ/mol  (loss of formaldehyde)
→ C=C1COCC1C=O: barrier 264 ± 1 kJ/mol, reaction energy -15 ± 1 kJ/mol
→ C/C(C=O)=C1/CC1O: barrier 264 ± 8 kJ/mol, reaction energy +66 ± 1 kJ/mol
→ C=CC(=C)C=O.C=O: barrier 380 ± 1 kJ/mol, reaction energy +83 ± 1 kJ/mol  (loss of formaldehyde)